Calculated reaction path (gas phase, electronic energies; ±0.7 kcal/mol)

C[C@@H]1O[C@H]1C1=CC1 → C/C=[O+]\[CH-]C1=CC1 (ring opening)

15
reactant, positions in Å
C 2.208 0.694 1.127
C 1.151 -0.035 0.360
O 1.166 0.138 -1.055
C 0.060 0.683 -0.314
C -1.226 0.044 -0.536
C -2.514 0.098 -0.661
C -1.901 -1.276 -0.773
H 1.957 0.728 2.187
H 2.311 1.711 0.756
H 3.167 0.189 1.020
H 0.944 -1.056 0.664
H 0.058 1.766 -0.259
H -3.425 0.665 -0.670
H -2.013 -1.977 0.050
H -1.811 -1.739 -1.749

15
transition state, 49.2 kcal/mol above the reactant
C 1.708 0.304 1.186
C 1.354 -0.424 -0.063
O 1.278 0.219 -1.270
C 0.155 0.966 -0.994
C -1.044 0.359 -0.658
C -2.302 0.374 -0.256
C -1.687 -0.975 -0.434
H 0.904 0.292 1.927
H 1.929 1.345 0.959
H 2.586 -0.151 1.652
H 1.417 -1.501 -0.131
H 0.259 2.036 -1.117
H -3.106 0.920 0.199
H -1.382 -1.548 0.444
H -1.940 -1.585 -1.296

15
product, +40.5 kcal/mol relative to the reactant
C 1.355 -0.101 1.123
C 1.542 -0.597 -0.262
O 1.253 0.184 -1.304
C 0.212 1.026 -1.200
C -0.910 0.617 -0.484
C -2.078 0.718 0.104
C -1.611 -0.682 -0.130
H 0.356 -0.217 1.545
H 1.557 0.979 1.120
H 2.063 -0.601 1.780
H 2.287 -1.332 -0.517
H 0.244 1.846 -1.897
H -2.853 1.339 0.508
H -1.245 -1.282 0.699
H -2.044 -1.263 -0.939

Changing bonds at start, saddle and product (Å; atoms numbered as listed): C2-C4 1.47, 2.06, 2.30


OC(F)C1(Br)CCC1 → F.O=CC1(Br)CCC1 (loss of hydrogen fluoride)

16
reactant, positions in Å
O -1.224 2.057 0.526
C -0.947 1.194 -0.506
F 0.056 1.742 -1.299
C -0.427 -0.104 0.067
Br -1.935 -1.010 0.908
C 0.794 -0.048 1.001
C 1.311 -1.343 0.335
C 0.348 -1.076 -0.844
H -1.722 2.803 0.187
H -1.800 1.037 -1.169
H 1.405 0.814 0.739
H 0.600 -0.050 2.069
H 1.023 -2.228 0.896
H 2.371 -1.389 0.101
H -0.210 -1.912 -1.257
H 0.833 -0.520 -1.643

16
transition state, 44.2 kcal/mol above the reactant
O -1.356 2.089 0.399
C -1.234 1.046 -0.341
F 0.090 2.001 -1.242
C -0.532 -0.169 0.147
Br -2.021 -1.159 0.940
C 0.676 -0.049 1.080
C 1.302 -1.257 0.345
C 0.297 -1.039 -0.812
H -0.547 2.529 -0.319
H -1.875 0.915 -1.215
H 1.201 0.879 0.862
H 0.488 -0.126 2.146
H 1.113 -2.192 0.869
H 2.356 -1.187 0.095
H -0.194 -1.906 -1.242
H 0.711 -0.407 -1.597

16
product, +2.4 kcal/mol relative to the reactant
O -0.987 1.921 -0.757
C -1.560 0.965 -0.284
F 1.632 2.101 -1.064
C -0.817 -0.250 0.203
Br -2.110 -1.516 0.917
C 0.371 -0.040 1.174
C 1.164 -1.108 0.392
C 0.171 -0.931 -0.777
H 0.700 2.112 -0.987
H -2.656 0.960 -0.201
H 0.792 0.953 1.028
H 0.161 -0.211 2.226
H 1.079 -2.092 0.848
H 2.204 -0.885 0.182
H -0.199 -1.814 -1.290
H 0.532 -0.199 -1.497

Changing bonds at start, saddle and product (Å; atoms numbered as listed): O1-H9 0.96, 1.17, 1.71; C2-F3 1.39, 1.86, 3.48; F3-H9 2.55, 1.24, 0.94


C/N=C1\OC(=O)CC1(C)N=N → CC1=NNC(=O)C1.CN=C=O

20
reactant, positions in Å
C -0.285 -2.277 1.906
N -0.518 -0.896 1.500
C -0.012 -0.515 0.419
O 0.749 -1.320 -0.414
C 1.353 -0.557 -1.402
O 2.036 -1.056 -2.236
C 1.021 0.893 -1.159
C -0.166 0.856 -0.208
C -0.249 1.972 0.808
N -1.487 0.797 -0.910
N -1.390 0.418 -2.087
H 0.774 -2.532 1.872
H -0.658 -2.411 2.916
H -0.815 -2.959 1.242
H 0.828 1.398 -2.099
H 1.881 1.353 -0.670
H -0.389 2.926 0.301
H 0.663 2.013 1.400
H -1.090 1.794 1.473
H -2.345 0.388 -2.465

20
transition state, 29.9 kcal/mol above the reactant
C -0.154 -2.070 2.141
N -0.367 -0.714 1.649
C -0.056 -0.535 0.429
O 0.368 -1.365 -0.483
C 0.721 -0.315 -1.941
O 1.259 -0.886 -2.836
C 1.049 0.899 -1.101
C -0.169 0.892 -0.189
C -0.417 2.019 0.768
N -1.311 0.663 -1.093
N -0.869 -0.021 -2.026
H 0.912 -2.298 2.202
H -0.586 -2.158 3.133
H -0.609 -2.810 1.478
H 1.103 1.791 -1.726
H 1.978 0.744 -0.561
H -0.531 2.960 0.230
H 0.419 2.099 1.458
H -1.312 1.817 1.349
H -1.523 -0.431 -2.692

20
product, -16.9 kcal/mol relative to the reactant
C -1.165 -1.835 2.274
N 0.222 -1.440 2.120
C 1.000 -1.396 1.209
O 1.846 -1.311 0.396
C 0.301 0.142 -2.616
O 0.621 -0.171 -3.738
C 0.987 1.083 -1.640
C 0.030 1.084 -0.489
C 0.188 1.847 0.774
N -0.975 0.297 -0.679
N -0.807 -0.287 -1.929
H -1.230 -2.563 3.082
H -1.768 -0.970 2.542
H -1.572 -2.249 1.353
H 1.119 2.069 -2.087
H 1.972 0.703 -1.367
H 0.401 2.896 0.570
H 1.014 1.451 1.366
H -0.728 1.778 1.357
H -1.554 -0.837 -2.313

Bond lengths, start to saddle to product (Å; atoms in order): C3-C8 1.52, 1.56, 3.16; O4-C5 1.39, 1.83, 3.68; C5-N11 2.99, 1.62, 1.37